Calculated relative energies of isomers, kJ/mol (gas phase, electronic energies; best shapes found; from a machine-learned potential, ±3 kJ/mol)

| isomer | energy |
|---|---|
| C=C1CC(CC(F)(F)F)=NO1 | 0 |
| C#CC/C(CC(F)(F)F)=N\O | 117 |
| C#CC/C(=C/C(F)(F)F)NO | 182 |
| C#CCC(CC(F)(F)F)N=O | 194 |
| C=C1CC1(CC(F)(F)F)N=O | 195 |